Calculated reaction path (gas phase, electronic energies; ±0.6 kcal/mol)

BrCOC1=C(Br)CC1 → C=C(Br)C(=C)OCBr (ring opening)

14
reactant, positions in Å
Br -1.266 1.635 2.398
C -2.072 0.615 0.930
O -1.429 0.835 -0.274
C -0.224 0.234 -0.395
C 0.818 0.461 -1.198
Br 1.182 1.728 -2.508
C 1.615 -0.707 -0.671
C 0.390 -0.975 0.268
H -2.024 -0.424 1.246
H -3.087 0.973 0.835
H 1.806 -1.501 -1.390
H 2.532 -0.443 -0.149
H -0.118 -1.920 0.074
H 0.603 -0.869 1.330

14
transition state, 36.5 kcal/mol above the reactant
Br -1.591 2.559 0.981
C -1.162 0.825 1.786
O 0.117 0.406 1.450
C 0.269 -0.063 0.180
C 1.340 0.143 -0.635
Br 2.479 1.630 -0.704
C 1.348 -0.948 -1.543
C -0.568 -0.998 -0.490
H -1.935 0.148 1.434
H -1.194 0.968 2.858
H 1.489 -1.945 -1.157
H 1.586 -0.805 -2.592
H -1.084 -1.787 0.053
H -1.000 -0.720 -1.438

14
product, -4.5 kcal/mol relative to the reactant
Br -2.101 2.057 1.528
C -0.895 0.575 1.972
O 0.207 0.508 1.146
C 0.036 0.009 -0.116
C 1.310 -0.045 -0.851
Br 2.331 1.549 -0.826
C 1.736 -1.110 -1.524
C -1.119 -0.392 -0.654
H -1.502 -0.324 1.935
H -0.536 0.787 2.970
H 1.153 -2.020 -1.498
H 2.653 -1.091 -2.092
H -2.060 -0.350 -0.129
H -1.117 -0.738 -1.674

Bond lengths, start to saddle to product (Å; atoms in order): C7–C8 1.57, 2.19, 3.07